Easiest reactions found, calculated (electronic energies, gas phase; reactants and products apart; closed-shell steps only)

Reactions of C=C/N=C(/Cl)C(=O)O
  OC1=C(Cl)N=CCO1   barrier 34.0 ± 0.6 kcal/mol, ΔE 10.5 ± 0.6 kcal/mol
  O=C(O)C1(Cl)CC=N1   barrier 34.6 ± 0.6 kcal/mol, ΔE 4.6 ± 0.6 kcal/mol
  CC1N=C(Cl)C(=O)O1   barrier 37.1 ± 0.6 kcal/mol, ΔE -19.4 ± 0.6 kcal/mol
  O[C@]12CC=N[C@@]1(Cl)O2   barrier 50.8 ± 0.6 kcal/mol, ΔE 15.9 ± 0.6 kcal/mol
  C=C=NC(Cl)=C(O)O   barrier 51.5 ± 0.6 kcal/mol, ΔE 21.8 ± 0.6 kcal/mol
  O=C1CC(O)N=C1Cl   barrier 62.5 ± 0.6 kcal/mol, ΔE -7.6 ± 0.6 kcal/mol


Reactions of F[C@H]1OCCC[C@@H]1Br
  BrC1=COCCC1.F   barrier 58.9 ± 0.6 kcal/mol, ΔE 18.7 ± 0.6 kcal/mol
  Br.FC1C=CCCO1   barrier 60.4 ± 0.6 kcal/mol, ΔE 20.9 ± 0.6 kcal/mol
  F[C@H](Br)[C@H]1CCCO1   barrier 64.8 ± 0.6 kcal/mol, ΔE 11.3 ± 0.6 kcal/mol
  Br.FC1=CCCCO1   barrier 71.4 ± 0.6 kcal/mol, ΔE 21.5 ± 0.6 kcal/mol
  OCCC/C(Br)=C/F   barrier 86.8 ± 0.6 kcal/mol, ΔE 24.7 ± 0.6 kcal/mol


Reactions of N#CN1CC=NC1CF
  N=C=NC/C=N\C=C/F   barrier 53.6 ± 0.7 kcal/mol, ΔE 23.2 ± 0.6 kcal/mol
  N#C/N=C/C/N=C\CF   barrier 64.9 ± 0.6 kcal/mol, ΔE 19.0 ± 0.6 kcal/mol
  C=C1N=CCN1C#N.F   barrier 68.9 ± 0.6 kcal/mol, ΔE 6.0 ± 0.6 kcal/mol
  N#C/N=C/C/N=C/CF   barrier 69.0 ± 0.6 kcal/mol, ΔE 15.4 ± 0.6 kcal/mol
  CF.N#Cn1ccnc1   barrier 76.6 ± 0.6 kcal/mol, ΔE 6.6 ± 0.6 kcal/mol
  [C-]#[N+]C(CF)N(C)C#N   barrier 79.3 ± 0.6 kcal/mol, ΔE 24.7 ± 0.6 kcal/mol
  FC/C=N/C1CN=C=N1   barrier 86.8 ± 0.6 kcal/mol, ΔE 68.1 ± 0.7 kcal/mol


Reactions of CC/C=C(\CC=O)CCO
  C=C(CC=O)CCC.C=O   barrier 45.4 ± 0.4 kcal/mol, ΔE 19.7 ± 0.4 kcal/mol
  CC[C@H]1OC=C[C@@H]1CCO   barrier 67.8 ± 0.4 kcal/mol, ΔE -2.3 ± 0.4 kcal/mol
  C=C/C(=C/CC)CC=O.O   barrier 68.6 ± 0.4 kcal/mol, ΔE 8.3 ± 0.4 kcal/mol
  CC/C=C(\C=C/O)CCO   barrier 77.5 ± 0.4 kcal/mol, ΔE 6.9 ± 0.4 kcal/mol
  CC/C=C(\C)CCOC=O   barrier 78.1 ± 0.4 kcal/mol, ΔE -12.9 ± 0.4 kcal/mol
  C.C=C/C(=C\C=O)CCO   barrier 81.3 ± 2.0 kcal/mol, ΔE 16.4 ± 0.4 kcal/mol
  C=O.CC/C=C(/C)CC=O   barrier 91.2 ± 0.4 kcal/mol, ΔE 18.4 ± 0.4 kcal/mol


Reactions of C#CC(C)C=C.N#CN=C1C=C1
  C#C[C@H](C)[C@H]1C[C@H]2C=C2N1C#N   barrier 25.8 ± 0.8 kcal/mol, ΔE -5.8 ± 0.8 kcal/mol
  C=CC(C)C1=CC2(C=C2)N=C=N1   barrier 31.6 ± 0.8 kcal/mol, ΔE -13.0 ± 0.9 kcal/mol
  C#C[C@H](C)[C@@H]1CC2(C=C2)N=C=N1   barrier 36.8 ± 0.8 kcal/mol, ΔE -0.4 ± 0.9 kcal/mol


Reactions of N=C(S)/C=C1\CCN1
  C=[NH+]C(=C)/C=C(\[NH-])S   barrier 55.8 ± 0.6 kcal/mol, ΔE 48.6 ± 0.6 kcal/mol